Isomers by computed energy, kJ/mol (gas phase, electronic energies; best shapes found; ±2 kJ/mol)

| isomer | energy |
|---|---|
| C=CC1=C(O)C(CC)CC1 | 0 |
| C=C=CC(=O)C(CC)CC | 83 |
| CC#CC(=O)C(CC)CC | 87 |
| C=C=C=C(O)C(CC)CC | 166 |

| isomer | energy |
|---|---|
| CCC(O)(Cl)C#C/C=C/S | 0 |
| CCC(O)(Cl)C#CCC=S | 14 |
| C[C@@H]1C(=C=CCS)[C@@]1(O)Cl | 88 |
| CCC1(Cl)OC1=C=CCS | 101 |

| isomer | energy |
|---|---|
| N/C=C(/N)C(N)=O | 0 |
| N=CC(N)C(N)=O | 17 |
| N=C(O)/C(N)=C\N | 47 |
| N=C/C(N)=C(\N)O | 61 |

| isomer | energy |
|---|---|
| CN1C[C@@H](Br)[C@H](P(C)C#N)S1 | 0 |
| C=NC[C@@H](Br)[C@@H](S)P(C)C#N | 23 |
| CNCC(Br)C(=S)P(C)C#N | 29 |